Isomers by computed energy, kJ/mol (electronic energies, gas phase; best shapes found; from a machine-learned potential, ±3 kJ/mol)

| isomer | energy |
|---|---|
| N=C1CCNCC(Cl)=N1 | 0 |
| C=CC1(N)N=C(Cl)CN1 | 15 |
| C=CC(=N)/N=C(/Cl)CN | 41 |

| isomer | energy |
|---|---|
| C/C=C1\C=C[C@H]2[C@@H](C)P12 | 0 |
| C=C[C@]12CC=CP1[C@@H]2C | 22 |
| C=CP1C=CC/C1=C\C | 29 |
| C=CP1[C@H]2CC[C@]21C=C | 138 |
| CC#CC/C=C\P=C\C | 157 |

| isomer | energy |
|---|---|
| C=C(CC(N)=O)C1(O)CS1 | 0 |
| C=C(CC(N)=O)C(O)C=S | 23 |
| C[C@]1(CC(N)=O)O[C@H]1C=S | 54 |
| C=C(CC(=N)O)C(O)C=S | 79 |

| isomer | energy |
|---|---|
| C=CC(=N)C(C)(O)C=O | 0 |
| C=C=C(N)C(C)(O)C=O | 63 |
| CC#CNC(O)C(C)=O | 72 |
| C=C[C@@]12N[C@H](O)[C@]1(C)O2 | 114 |
| C=C=C1N[C@H](O)[C@]1(C)O | 122 |

| isomer | energy |
|---|---|
| CCC1SC(=O)NC=C1C | 0 |
| CCC1SC(O)=NC=C1C | 47 |
| CCC(=S)/C(C)=C\NC=O | 58 |
| CCC(S)/C(C)=C\N=C=O | 70 |

| isomer | energy |
|---|---|
| C=CC(C)/C(C=N)=N\C | 0 |
| C=N[C@@]1(C=N)[C@@H](C)[C@H]1C | 28 |
| C=NC1(C=N)[C@H](C)[C@H]1C | 30 |